Computed reactions, easiest found (electronic energies, gas phase; products apart)

**CC1=C=CC(N)CO1**

| product | barrier (kJ/mol) | reaction energy (kJ/mol) |
|---|---|---|
| C=O.CC#C/C=C/N | 136 ± 2 | 2 ± 2 |
| C=O.CC#C/C=C\N | 146 ± 2 | -10 ± 2 |
| C#CC(C)=O.C=CN | 154 ± 2 | -5 ± 2 |
| CC#CCC(N)C=O | 229 ± 2 | -102 ± 2 |
| CC(=O)C1=CC(N)C1 | 255 ± 9 | -141 ± 2 |
| C=C=C(C)OCC=N | 374 ± 2 | -35 ± 2 |
| COC(C)=C=CC=N | 400 ± 2 | -53 ± 2 |